[1,3] hydrogen shift, calculated barrier and reaction energy (gas phase, electronic energies; closed-shell steps only; machine-learned potential, ±0.6 kcal/mol)

barrier, reaction energy in kcal/mol
- CC#CCN(C#[O+])[BH-](C)C → CC#CCN(C=O)B(C)C: 8.2, -41.5
- C[C@@]1(CF)[BH2-][C@@H]1C=[NH2+] → C[C@@]1(CF)B[C@H]1CN: 29.6, 22.9
- C=C(C(N)=S)C(C)CC → C=C(C(=N)S)C(C)CC: 38.7, 11.6
- CC(=O)C(=N)C(C)Cl → C=C(O)C(=N)C(C)Cl: 72.8, 6.6
- C=CC1=NN(C)C(Cl)CC1 → C=C=C1CCC(Cl)N(C)N1: 79.0, 31.5
- C=C(O)SNCCC → CCCNSC(C)=O: 54.8, -18.2